Calculated reactions, lowest barriers found (electronic energies, gas phase; products apart; ±0.03 eV)

Start: CBC(=N)N(C)C(=O)S

| product | barrier (eV) | reaction energy (eV) |
|---|---|---|
| CBC(=N)NC.O=C=S | 1.75 | -0.22 |